[1,2] hydrogen shift, calculated reaction energy (gas phase, no zero-point energy; closed-shell steps only; from a machine-learned potential)

reaction energy in kcal/mol
Cc1c[nH][nH]c1=S | CC1=C([S-])[NH+]=NC1 | 30.2 ± 0.5
COC(F)SO/C(C)=N/S | COC(F)SO/C(C)=[NH+]/[S-] | 8.1 ± 0.7
S=C=NC(=S)/C=C1\NS1 | S=C=N/C([S-])=C\C1=N[SH+]1 | 19.9 ± 0.7
CNC1N=C(C)C(=S)O1 | C/[NH+]=c1/[nH]c(C)c([S-])o1 | 13.7 ± 0.6
CN1C=NN1 | CN1[C-]=[NH+]N1 | 29.7 ± 0.3
Cc1c[nH]c(=O)cc1C | CC1=CC(=O)N[C]C1C | 53.1 ± 0.6
C=C[C@H](F)C1=CCN[C@@H]1C | C=C[C@H](F)C1=C[CH-][NH2+][C@@H]1C | 42.7 ± 0.7
C[C@H]1C=NN[C@@]12CCCC2=S | C[C@H]1[C]NN[C@@]12CCCC2=S | 35.5 ± 0.8
COC([O-])=C(C)C | [CH2-][OH+]C([O-])=C(C)C | 66.0 ± 0.3
C[C@H]1C=N[C@@H](O)CO1 | C[C@H]1[C]N[C@@H](O)CO1 | 31.9 ± 0.6